[3,3] sigmatropic shift, calculated (gas phase, electronic energies; ±0.6 kcal/mol)

barrier in kcal/mol
CC1(N)C2=CCOC1=CC2>>C=C[C@@]12C[C@@H]1C(=O)[C@@]2(C)N  1
O=C=CC1C2=CCN21>>O=C1C=CC2=NCC12  5
C#CCOC#CC(F)(Cl)OCl>>C=C=CC(=C=O)C(F)(Cl)OCl  18
C=NCSC(=C)COC>>C=NCCC(=S)COC  19
C=CC(C)N(C)C(=C)F>>C/C=C/CC/C(F)=N\C  32
C=CC(C)N(C)C(=C)F>>C/C=C/CC/C(F)=N/C  36
C=NCC(C)C(=C)C>>C=NCC/C(C)=C/C  39
C=NCC(C)C(=C)C>>C=NCC/C(C)=C\C  39
O=NC1CC=C(O)C1>>C=CC1(O)CC=NO1  40
O=NC1CC=C(O)C1>>C=C(O)C1CC=NO1  50